Loss of acetaldehyde, calculated (gas phase, no zero-point energy; closed-shell steps only)

(barrier; kcal/mol)
- C=CC(NC)OCC → C/C=C/NC.CC=O: 41.2 ± 0.6
- C#CC(C)(S)OCC → C=C=C(C)S.CC=O: 47.2 ± 0.6
- CC[C@@H](C=N)C[C@H](C)O → CC=O.CCC(C)C=N: 91.4 ± 0.6
- C/C=C(\C)C(C)OCC → C/C=C(\C)CC.CC=O: 47.2 ± 0.4
- C[C@@H](O)[C@H](CO)NS → CC=O.OCCNS: 94.4 ± 0.6
- CNN([C@H](C)O)[C@@H](CO)OC → CC=O.CNNC(CO)OC: 43.8 ± 0.8
- C/C=C(/CBr)OCC → C/C=C/CBr.CC=O: 105.8 ± 0.7
- COC[C@@](C)(S)[C@@H](C)O → CC=O.COCC(C)S: 92.5 ± 0.6
- CC(C)O/C=C\Cl → C/C=C\Cl.CC=O: 101.2 ± 2.1
- CCO/C(=N\N)SCC → CC=O.CCS/C=N/N: 87.5 ± 0.6
- C=CN(C)C(=C)C(C)O → C=CN(C)C=C.CC=O: 97.5 ± 0.6
- C=C=C/C=C(/C)C(C)O → C=C=C/C=C/C.CC=O: 83.7 ± 0.4